Computed reactions and their energies (gas phase, electronic energies; products apart; machine-learned potential, ±0.6 kcal/mol)

Start: CC(O)(O)[C@H]1O[C@]1(C)S

| product | reaction energy (kcal/mol) |
|---|---|
| CC(=S)C(O)C(C)(O)O | -15 |
| CC(=O)[C@H]1O[C@]1(C)S.O | 10 |
| CC(=O)C(S)C(C)(O)O | -27 |
| C=C(S)C(O)C(C)(O)O | -9 |
| CC(=O)O.CC1(S)[CH-][OH+]1 | 64 |
| C=C(O)[C@H]1O[C@]1(C)S.O | 19 |
| C=C1OC1C(C)(O)O.S | 30 |